Computed reactions and their energies (gas phase, no zero-point energy; reactants and products apart; closed-shell steps only)

CS(=O)(=O)C1CN1.Cl

| product | reaction energy (kcal/mol) |
|---|---|
| CS(=O)(=O)C(Cl)CN | -26 ± 1 |
| CCl.O=S(O)C1CN1 | +15 ± 1 |
| CCl.O=S([O-])C1C[NH2+]1 | +21 ± 1 |


C=CO.ClCC1CN1

| product | reaction energy (kcal/mol) |
|---|---|
| CC=O.ClCC1CN1 | -9 ± 1 |
| C[C@@H](O)N1C[C@@H]1CCl | -25 ± 1 |
| OCCN1CC1CCl | -19 ± 1 |
| OCC[C@@H](Cl)[C@H]1CN1 | -23 ± 1 |


C=COC(=S)C(C)Cl

| product | reaction energy (kcal/mol) |
|---|---|
| CC(Cl)C(=S)CC=O | -7 ± 1 |
| CC(Cl)=C=S.CC=O | +22 ± 1 |
| C[C@@H](Cl)[C@@]12O[C@@H]1CS2 | +15 ± 1 |
| C=COC(=S)C=C.Cl | +16 ± 1 |
| C/C(Cl)=C1\OCCS1 | -8 ± 1 |
| C=C=O.CC(Cl)C=S | +17 ± 1 |


C/C=[BH-]\C#[O+].CCC(N)P

| product | reaction energy (kcal/mol) |
|---|---|
| CCBC(=O)NC(P)CC | -31 ± 1 |
| CC[BH-]1[NH2+]C(P)(CC)C1=O | -32 ± 1 |


COC(C)(S)S.O=C1COOC1

| product | reaction energy (kcal/mol) |
|---|---|
| COC(C)(S)SC1(O)COOC1 | -11 ± 1 |
| COC1(OC(C)(S)S)COOC1 | -5 ± 1 |


COC1=NCCC(C)O1

| product | reaction energy (kcal/mol) |
|---|---|
| C=CC.C=NC(=O)OC | +27 ± 1 |
| C=CCCNC(=O)OC | -5 ± 1 |
| C/C=C\CNC(=O)OC | -5 ± 1 |
| COC(C)CCN=C=O | +2 ± 1 |


CC1(Br)CSC1=C=S

| product | reaction energy (kcal/mol) |
|---|---|
| CC1=C(C(=S)Br)SC1 | -8 ± 1 |
| CC1=C([C-]=S)[S+](Br)C1 | +46 ± 2 |
| C=C(Br)CSC#CS | +17 ± 1 |


FC1OC1=S.SSC1=NNC1

| product | reaction energy (kcal/mol) |
|---|---|
| F[C@@H]1O[C@H]1S[C@]1(SS)CN=N1 | -20 ± 1 |


C1CC(C2CN2)C1.O=CO

| product | reaction energy (kcal/mol) |
|---|---|
| OC(O)N1CC1C1CCC1 | -3 ± 1 |
| O[C@@H]1C[C@@H]([C@H]2CN2)CCO1 | -17 ± 1 |


NO.O=C(O)C1CN1

| product | reaction energy (kcal/mol) |
|---|---|
| ONC(O)(O)C1CN1 | 0 ± 1 |
| NOC(O)(O)C1CN1 | 0 ± 1 |
| O.O=C(NO)C1CN1 | -2 ± 1 |


CC(N)(O)C#N.CC(N)/C=C\S

| product | reaction energy (kcal/mol) |
|---|---|
| C[C@@H](N)[C@H](C=S)/N=C/[C@@](C)(N)O | -8 ± 1 |
| C[C@@H](N)C[C@@H](S)O[C@](C)(N)C#N | -15 ± 1 |
| C[C@@H](N)[C@H](CS)O[C@](C)(N)C#N | -12 ± 1 |


F[C@@H]1C[C@H]2CO[C@](F)(O2)O1

| product | reaction energy (kcal/mol) |
|---|---|
| F.F[C@@]12OC=C[C@@H](CO1)O2 | +16 ± 1 |
| O=CCC1COC(F)(F)O1 | +1 ± 1 |
| O[C@@]1(F)OCC=C[C@@H](F)O1 | +7 ± 1 |
| O[C@@]1(F)OC=CC[C@@H](F)O1 | +6 ± 1 |
| O=C(F)C[C@H]1CO[C@H](F)O1 | -10 ± 1 |
| O[C@]1(F)OC[C@H](/C=C/F)O1 | +12 ± 1 |
| O[C@]1(F)OC[C@H](/C=C\F)O1 | +11 ± 1 |
| FC[C@H]1O[C@]2(F)OC[C@H]1O2 | +15 ± 1 |